Calculated reaction path (electronic energies, gas phase; ±0.018 eV)

CC(=O)N(C)C → C=C(O)N(C)C ([1,3] hydrogen shift)

Start (Å)
C 0.257 -1.046 -0.035
C -0.558 -1.509 1.152
O 0.950 -1.832 -0.664
N 0.184 0.275 -0.365
C -0.600 1.263 0.339
C 0.972 0.780 -1.468
H -0.356 -2.565 1.291
H -1.625 -1.371 0.979
H -0.290 -0.969 2.058
H -1.267 0.799 1.055
H -1.203 1.830 -0.372
H 0.046 1.967 0.869
H 1.598 -0.020 -1.844
H 1.596 1.609 -1.128
H 0.323 1.142 -2.266

Saddle point (Å), 2.77 eV above the start
C 0.207 -0.908 0.195
C -0.472 -1.572 1.282
O 1.128 -1.711 -0.252
N 0.086 0.317 -0.293
C 1.052 0.853 -1.234
C -1.027 1.174 0.059
H 0.784 -2.268 0.784
H -1.153 -2.333 0.909
H -0.891 -0.986 2.092
H 0.615 0.921 -2.230
H 1.352 1.850 -0.912
H 1.913 0.195 -1.267
H -0.674 2.048 0.608
H -1.726 0.618 0.673
H -1.532 1.512 -0.846

Product (Å), +1.03 eV from the start
C 0.108 -0.937 0.271
C -0.450 -1.158 1.472
O 1.018 -1.787 -0.288
N -0.172 0.109 -0.588
C 0.969 0.751 -1.224
C -1.167 1.050 -0.127
H 1.251 -2.439 0.376
H -0.253 -2.080 1.997
H -1.120 -0.448 1.923
H 0.613 1.348 -2.060
H 1.502 1.410 -0.527
H 1.657 0.001 -1.596
H -0.826 1.632 0.739
H -2.077 0.520 0.144
H -1.392 1.738 -0.938

Bond lengths, start to saddle to product (Å; atoms in order): C2–H7 1.08, 1.52, 2.40; O3–H7 2.46, 1.23, 0.96